Computed barriers and reaction energies (electronic energies, gas phase; products apart; ±2 kJ/mol)

reactant: C[C:1](N)([OH:2])[CH2:3]C=[O:4]
product: C(=[CH2:3])[OH:4].C[C:1](N)=[O:2]
bonds: broken C1–C3, O2–H5; formed O4–H5
barrier: 140 kJ/mol
reaction energy: 39 kJ/mol

reactant: C[C:1](CC=O)([NH2:2])[OH:3]
product: C[C:1](CC=O)=[O:3].[NH3:2]
bonds: broken C1–N2, O3–H4; formed N2–H4
barrier: 171 kJ/mol
reaction energy: 49 kJ/mol

reactant: CC(N)(C[CH:2]=[O:3])[OH:1]
product: C[C@@]1(N)C[C@H:2]([OH:3])[O:1]1
bonds: broken O1–H4; formed O1–C2, O3–H4
barrier: 229 kJ/mol
reaction energy: 43 kJ/mol

reactant: C[C:1](CC=O)([NH2:2])[OH:3]
product: C[C:1](CC=O)=[NH:2].[OH2:3]
bonds: broken C1–O3, N2–H4; formed O3–H4
barrier: 244 kJ/mol
reaction energy: 64 kJ/mol

reactant: C[C:1](N)([OH:2])[CH2:3]C=O
product: C/[C:1](N)=[CH:3]/C=O.[OH2:2]
bonds: broken C1–O2, C3–H4; formed O2–H4
barrier: 247 kJ/mol
reaction energy: 18 kJ/mol